Computed reactions, easiest found (gas phase, no zero-point energy; products apart; closed-shell steps only)

Reactions of CNCC(C)(C)P
→ C=C(C)C.CNP: activation energy 248 ± 2 kJ/mol, energy change 54 ± 2 kJ/mol
→ C.CNCC(C)=P: activation energy 373 ± 9 kJ/mol, energy change 76 ± 2 kJ/mol
→ CNCC(C)CP: activation energy 411 ± 2 kJ/mol, energy change 6 ± 2 kJ/mol
→ C/N=C/C(C)(C)P.[H][H]: activation energy 429 ± 2 kJ/mol, energy change 108 ± 2 kJ/mol